Isomers, calculated energies in kcal/mol (electronic energies, gas phase; best shapes found; ±0.6 kcal/mol)

isomer,energy
C=C=C1SCNP1C,0.0
C=CC(=S)P(C)N=C,7.8
C=C=C(S)P(C)N=C,20.2
C=PNCSC#CC,23.8
C#C/C(=P/C)SCN,28.4
C=C=CSC/N=P/C,29.6

isomer,energy
COCCC(=O)N(C)C,0.0
CCOCC(=O)N(C)C,0.1
CN(C)C1(O)CCOC1,8.5
CN(C)[C@H]1COC[C@H]1O,12.0
C=CC(O)(CO)N(C)C,19.9